Calculated reactions (electronic energies, gas phase; relative to separate molecules; machine-learned potential, ±0.7 kcal/mol)

# C=C(S)/N=C\C=C/N

| product | barrier (kcal/mol) | kind |
|---|---|---|
| NC1C=CN=C(S)C1 | 33.0 | ring closure (ring of 6) |
| NCC1C=NC(=S)C1 | 51.3 |  |

# CC1CN=NO1.O=C1CN=C1Br

| product | barrier (kcal/mol) | kind |
|---|---|---|
| C[C@H]1C=NN([C@]2(Br)NCC2=O)O1 | 33.5 | addition |
| C[C@H]1C=NN([C@]2(O)CN=C2Br)O1 | 41.3 | addition |